Isomers by computed energy, kJ/mol (electronic energies, gas phase; best shapes found; ±3 kJ/mol)

C[C@H]1CCCPC[C@H]1C < CCCP1CC1(C)CC < C/C=C(/C)CPCCC
0, 41, 49